Hydrogen transfer between molecules: 6 computed examples (gas phase, electronic energies; relative to the pair in contact; products in contact; ±0.6 kcal/mol)

(reaction energy; kcal/mol)
CS/C=C/C=O.[BH4-] → B.CSC/C=C\[O-]: +8.3
O=C/C=C\CF.[C-]#N → C#N.[O-]C=C=CCF: +13.8
C=C[O-].N#CC/C=C/C=O → C=CO.N#C/C=C/C=C\[O-]: -18.1
CC/C=C/C=O.C[S-] → C/C=C/C=C/[O-].CS: +4.9
O=C/C=C\F.[O-]O → O=C/C=[C-]\F.OO: -0.2
COc1ccc(/C=C/C=O)cc1.[OH-] → COC1=C=C/C(=C/C=C\[O-])C=C1.O: +1.0